Calculated relative energies of isomers, kJ/mol (electronic energies, gas phase; best shapes found; from a machine-learned potential)

C=C(/C=C/C)[SiH2]C < C=C/C=C(\C)[SiH2]C < C[SiH2]C1=CC(C)C1 < C/C=C/C1(C)C[SiH2]1
0, 4 ± 2, 42 ± 2, 88 ± 2

C=C1C(F)=C(C)C(=N)C1CC < CC/C=C(C)\C(F)=C(\C)C#N < C/C=C/C(C)=C(/F)C(C)C#N < CC[C@H]1C(C)=C(F)[C@]1(C)C#N < CC(=C=N)C1(F)CCC=C1C < C/C=C\C(C)=C(\F)C(C)=C=N
0, 29 ± 3, 37 ± 3, 65 ± 3, 67 ± 3, 141 ± 3

C=N/C=C(/C)C(O)CC < CCC1ON(C)C=C1C < CCC1=C(C)[CH-][NH+](C)O1
0, 112 ± 3, 330 ± 3

C/C=N\Cc1cccs1 < C/C=N\[C@H]1[C@@H]2C=CS[C@@H]21 < C/C=N\C=C=C/C=C\S
0, 94 ± 3, 194 ± 3

C=C=C/N=C/CN < C#C/C=N\CCN < C=NC=C=CCN
0, 13 ± 2, 17 ± 2

C=C(C)C1C=COC=C1 < C=C(C)C1=C[C@H]2O[C@H]2C1 < C[C@]12C[C@@H]3OC=C[C@H]1[C@@H]32 < C=C(C)[C@H]1[C@H]2C=CO[C@H]21
0, 28 ± 2, 48 ± 2, 60 ± 2